Isomers, calculated energies in kcal/mol (electronic energies, gas phase; best shapes found; machine-learned potential, ±0.6 kcal/mol)

| isomer | energy |
|---|---|
| COCC(O)CC(=O)F | 0.0 |
| CO[C@@]1(F)C[C@@H](O)CO1 | 1.9 |
| C=C(O)CC(O)(F)OC | 3.5 |
| COC(C)(F)OCC=O | 11.7 |
| COC(F)(CC=O)OC | 13.4 |
| CO/C(F)=C/C(O)CO | 25.7 |

| isomer | energy |
|---|---|
| C=CC(=N)/C(C)=N/C | 0.0 |
| C=CC1=C(C)N(C)N1 | 32.5 |
| C=CC1N=[N+](C)[C-]1C | 52.7 |

| isomer | energy |
|---|---|
| C=C(C)C(=O)C(C)Br | 0.0 |
| C=C(C)/C=C(/Br)OC | 24.4 |
| C=C(C)/C(=C/Br)OC | 25.4 |
| COC1=C(C)CC1Br | 27.1 |

| isomer | energy |
|---|---|
| CC1=CC(O)(N=O)CC1 | 0.0 |
| CC#CC(=O)N(O)CC | 10.3 |
| CC#CC(O)(CC)N=O | 32.4 |
| CCC(=C=C(C)O)N=O | 33.7 |
| C/C=C1/OC1(CC)N=O | 41.8 |

| isomer | energy |
|---|---|
| O=C1CC(=P)C1Cl | 0.0 |
| O=C1C/C1=C\PCl | 10.0 |
| O=C1C[C@@]12P[C@@H]2Cl | 20.1 |
| O[C@@]12C[C@]13[C@@H](Cl)P23 | 47.8 |

| isomer | energy |
|---|---|
| CC(=O)C1(CP)CC1 | 0.0 |
| CC1([PH2]=O)CC12CC2 | 5.3 |
| CC1(OP)CC12CC2 | 25.9 |
| CCC1=CC1(C)OP | 29.3 |
| CC1=C(CCOP)C1 | 34.4 |

| isomer | energy |
|---|---|
| CC(=O)C(C)(C)F | 0.0 |
| C=C(C)C(C)(O)F | 8.0 |
| C=C(F)C(C)(C)O | 16.5 |
| CC1(C)OC1(C)F | 17.6 |
| CC(C)=[O+][C-](C)F | 69.7 |

| isomer | energy |
|---|---|
| CCC1=C(Br)CC(C)=C1 | 0.0 |
| CCC1=CC(C)=CC1Br | 0.4 |
| CCC1=CC(C)C=C1Br | 2.9 |

| isomer | energy |
|---|---|
| BC1=CC=C(C)C1(C)SC | 0.0 |
| BC1=CC=C(C)C1(C)CS | 2.3 |
| BC1=CC(C)C(CS)=C1C | 2.5 |
| BC1=C(C)C(C)(CS)C=C1 | 3.5 |
| B[C@@H]1C=C[C@@]2(C)CS[C@@]12C | 8.8 |

| isomer | energy |
|---|---|
| C=C1[C@@H](CF)OC[C@]1(C)N | 0.0 |
| C/C(=C/CF)C(C)(N)C=O | 2.3 |
| C[C@]1(C=O)N[C@@]1(C)CCF | 6.2 |
| C[C@]1(/C=C\F)[C@@H](O)[C@@]1(C)N | 14.2 |
| C/C(=C/CF)[C@@]1(C)N[C@@H]1O | 15.2 |
| C[C@]1(/C=C\F)OC[C@@]1(C)N | 16.7 |